Reactions found by calculation (gas phase, electronic energies; relative to the pair in contact; machine-learned potential)

C=C1C=C[CH:2]=[O+:3]1.[OH2:1] → C=C1C=C[CH:2]([OH:1])[OH+:3]1 (addition): broken O1–H4; formed O1–C2, O3–H4; ΔE = 18.0 ± 0.3 kcal/mol   barrier 39.8 ± 0.3 kcal/mol

C1=[O+]C(=[CH2:1])[CH:3]=C1.[OH2:2] → C1=C[CH:3]([OH:2])C([CH3:1])=[O+]1 (addition): broken O2–H4; formed C1–H4, O2–C3; ΔE = 11.3 ± 0.3 kcal/mol   barrier 44.5 ± 0.3 kcal/mol

C1=C[CH:3]=[O+]C1=[CH2:1].[OH2:2] → C1=C[CH:3]([OH:2])[O+]=C1[CH3:1] (addition): broken O2–H4; formed C1–H4, O2–C3; ΔE = -9.1 ± 0.3 kcal/mol   barrier 49.6 ± 0.3 kcal/mol

C=C1C=[CH:2][CH:3]=[O+]1.[OH2:1] → C=C1[CH+][CH2:2][CH:3]([OH:1])O1 (addition): broken O1–H4; formed O1–C3, C2–H4; ΔE = 22.5 ± 0.3 kcal/mol   barrier 51.7 ± 0.3 kcal/mol

C=C1C=[CH:2][CH:3]=[O+]1.[OH2:1] → C=C1[CH+][CH:2]([OH:1])[CH2:3]O1 (addition): broken O1–H4; formed O1–C2, C3–H4; ΔE = 36.5 ± 0.3 kcal/mol   barrier 92.5 ± 2.1 kcal/mol